[R]C=CC#N with formonitrile oxide ([3+2] cycloaddition): calculated barriers against R (gas phase, electronic energies; relative to separate molecules; lowest routes found; ±0.03 eV)

R = amino: C#[N+][O-].N#C/C=C\N → N/C=C\c1ncno1

| R | barrier (eV) | reaction energy (eV) |
|---|---|---|
| amino | 0.53 | -2.50 |
| methylsulfonyl | 0.59 | -2.36 |
| trifluoromethyl | 0.62 | -2.31 |
| carboxy | 0.62 | -2.25 |
| H | 0.63 | -2.38 |
| cyanomethyl | 0.63 | -2.37 |
| fluoromethyl | 0.65 | -2.39 |
| mercapto | 0.67 | -2.42 |
| fluoro | 0.69 | -2.34 |
| dimethylphosphino | 0.70 | -2.34 |
| formyl | 0.71 | -2.34 |